Calculated reaction energies (electronic energies, gas phase; products apart; closed-shell steps only; ±2 kJ/mol)

C=CC(C(=O)C(C)=O)=C(C)C
  C=C/C(C(=C)C)=C(/O)C(C)=O   ΔE 13 kJ/mol  ([1,5] hydrogen shift)
  C=C(C)/C(=C\C)C(=O)C(C)=O   ΔE -7 kJ/mol  ([1,5] hydrogen shift)
  C=CC(=C=O)C(=C)C.CC=O   ΔE 120 kJ/mol  (loss of acetaldehyde)
  CC1(C)OC2(C)CC=C1C2=O   ΔE 193 kJ/mol
  C=C=C1C(=O)C(C)OC1(C)C   ΔE 31 kJ/mol

* * *

CC(C)C(S)C(C)C
  CC(C)=CC(C)C.S   ΔE 75 kJ/mol  (loss of hydrogen sulfide)
  CC(C)C=S.CCC   ΔE 89 kJ/mol
  CC(C)CC(C)(C)S   ΔE 0 kJ/mol
  C.C/C=C(\S)C(C)C   ΔE 71 kJ/mol  (loss of methane)
  CC(C)=C(S)C(C)C.[H][H]   ΔE 149 kJ/mol  (loss of hydrogen)